Computed reactions, easiest found (gas phase, electronic energies; products apart; closed-shell steps only; ±0.7 kcal/mol)

reaction, barrier, reaction energy (kcal/mol)
C=CC(N/C=C/C=O)C1CCC1>>C/C=C/C1CCC1.N=C=CC=O  62.7  23.3
C=CC(N/C=C/C(F)F)C(=O)OC>>COC(=O)/C=C/CC(C=N)C(F)F  41.8  -7.2
C=CC(N/C=C/C(F)F)C(=O)OC>>C/C=C/C(=O)OC.N=C=CC(F)F  62.0  20.8
C=CC(N/C=C/C(F)F)C(=O)OC>>COC(=O)[C@H]1N=C[C@@H](C(F)F)[C@H]1C  74.0  -19.2
C=CC(N/C=C/C(F)F)C(=O)OC>>C/C=C(\N/C=C/C(F)F)C(=O)OC  92.5  -6.0
C=CC(CC)N/C=C/C>>CC/C=C/CC(C)C=N  38.7  -8.5
C=CNC(C=C)CC(C)=O>>CC(=O)C/C=C\CCC=N  35.9  -5.9
C=CNC(C=C)CC(C)=O>>CC(=O)C/C=C/CCC=N  42.1  -7.7
C=CNC(C=C)CC(C)=O>>C=CN[C@H]1CC(=C)O[C@H]1C  56.2  -2.0
C=CNC(C=C)CC(C)=O>>C/C=C\CC(C)=O.C=C=N  62.7  20.8
C=CNC(C=C)CC(C)=O>>C=C[C-](CC(C)=O)/[NH+]=C/C  70.2  19.0
C=CNC(C=C)CC(C)=O>>CC(=O)C[C@H]1N=CC[C@H]1C  70.5  -25.5